Calculated reactions, lowest barriers found (gas phase, no zero-point energy; products in contact; ±0.5 kcal/mol)

CCCCC(=O)[O-]
1. CCC/C=C(\[O-])O; activation energy 54 kcal/mol; ΔE 24 kcal/mol  ([1,3] hydrogen shift)
2. C=C([O-])O.C=CC; activation energy 65 kcal/mol; ΔE 45 kcal/mol  (loss of propene)
3. C=CCC.O=[C-]O; activation energy 74 kcal/mol; ΔE 61 kcal/mol
4. O=C1CCCO1.[CH3-]; activation energy 78 kcal/mol; ΔE 69 kcal/mol
5. C=C([O-])OCCC; activation energy 101 kcal/mol; ΔE 36 kcal/mol  ([1,3] shift of a group)